Calculated reaction energies (gas phase, electronic energies; relative to separate molecules; products apart, ions in contact)

From CN(C)C(P)(CN)SBr
→ CN(C)C(Br)(CN)SP: reaction energy -63 ± 3 kJ/mol
→ C[NH+](C)C1(CN)PS1.[Br-]: reaction energy -10 ± 3 kJ/mol
From CSNC(O)O.O=NSC1=CC1
→ CSNC(O)OC1(SN=O)CC1: reaction energy -160 ± 4 kJ/mol
From CC/C(C=O)=C1\CN1
→ CC/C(=C/O)C1=NC1: reaction energy -4 ± 2 kJ/mol
From N=C[C@@]12CO[C@@H]1C(=O)S2
→ N=CC1=[S+]C([O-])=COC1: reaction energy 80 ± 9 kJ/mol
→ N=CC1=COC1.O=C=S: reaction energy -15 ± 3 kJ/mol
→ N=CC1(S)COC1=C=O: reaction energy 115 ± 3 kJ/mol
→ N=CC12COC1=C(O)S2: reaction energy 203 ± 3 kJ/mol
From N=C=C(CCN)C(=O)O
→ N#CC(CCN)=C(O)O: reaction energy -13 ± 3 kJ/mol
→ N=C1NCCC1=C(O)O: reaction energy -81 ± 3 kJ/mol
→ N=C=C1CCNC1(O)O: reaction energy 55 ± 3 kJ/mol
→ N=C=C1CCNC1=O.O: reaction energy 16 ± 3 kJ/mol
→ C=C(C=N)C(=O)O.C=N: reaction energy 69 ± 3 kJ/mol
→ N#CC(CCN)C(=O)O: reaction energy -82 ± 3 kJ/mol
→ NCCC1(C(=O)O)C=N1: reaction energy 83 ± 3 kJ/mol
From C[C@@]12C=C[C@@H](Cl)[C@@H]1OCO2
→ CC1=CC[C@@H](Cl)[C@@H]1OC=O: reaction energy -57 ± 3 kJ/mol
→ CC1=CC=C(Cl)C1OCO: reaction energy 55 ± 3 kJ/mol
→ C[C@]12C=C[C@H](OCO1)[C@H]2Cl: reaction energy 34 ± 3 kJ/mol
→ C=C1C=C[C@@H](Cl)[C@@H]1OCO: reaction energy 46 ± 3 kJ/mol
→ C[C@]12O[C@@H]3O[C@H]1[C@H](Cl)C[C@@H]32: reaction energy 51 ± 3 kJ/mol
From CC/C(S)=C/S.F/C=C1\OC1F
→ CCC(=S)[C@@H](S)[C@H](F)[C@H]1O[C@H]1F: reaction energy -164 ± 4 kJ/mol
→ CC[C@@](S)(C=S)[C@@H](F)[C@@H]1O[C@@H]1F: reaction energy -149 ± 4 kJ/mol
→ CCC(=S)[C@@H](S)[C@@]1(CF)O[C@@H]1F: reaction energy -173 ± 4 kJ/mol
From CN=C=NC(=S)C1=C(C)C1
→ C=C1C/C1=C(/S)N=C=NC: reaction energy 31 ± 3 kJ/mol
→ CC1=C(/C(S)=N/C2=NC2)C1: reaction energy 104 ± 3 kJ/mol
→ C=CC(=C)C(=S)N=C=NC: reaction energy -104 ± 3 kJ/mol